Calculated reaction path (gas phase, no zero-point energy; from a machine-learned potential, ±3 kJ/mol)

COCC1=CNC=C=C1 → C#C/C=C(\C=N)COC (ring opening)

Start (Å)
C -1.003 -1.615 -1.690
O -0.343 -0.437 -2.109
C -0.684 0.673 -1.305
C -0.065 0.614 0.070
C 1.257 0.248 0.194
N 1.799 0.222 1.423
C 1.100 0.553 2.545
C -0.247 0.905 2.550
C -0.780 0.904 1.241
H -2.088 -1.486 -1.734
H -0.724 -1.893 -0.670
H -0.706 -2.406 -2.372
H -0.324 1.550 -1.842
H -1.771 0.759 -1.205
H 1.882 -0.038 -0.638
H 2.765 -0.054 1.512
H 1.711 0.501 3.439
H -1.835 1.135 1.106

Saddle point (Å), 108 kJ/mol above the start
C -0.987 -1.602 -1.645
O -0.326 -0.432 -2.082
C -0.654 0.696 -1.296
C -0.080 0.631 0.096
C 1.307 0.246 0.188
N 1.972 0.200 1.296
C 0.899 0.619 2.838
C -0.303 0.864 2.517
C -0.846 0.866 1.197
H -2.073 -1.472 -1.681
H -0.702 -1.873 -0.625
H -0.699 -2.400 -2.323
H -0.245 1.550 -1.836
H -1.741 0.822 -1.236
H 1.778 -0.054 -0.746
H 2.921 -0.148 1.184
H 1.631 0.567 3.615
H -1.905 1.056 1.051

Product (Å), 15 kJ/mol from the start
C -1.070 -1.678 -1.529
O -0.458 -0.545 -2.112
C -0.655 0.624 -1.341
C 0.080 0.573 -0.032
C 1.523 0.303 -0.147
N 2.198 -0.234 0.792
C 0.361 0.939 3.574
C -0.011 0.850 2.429
C -0.572 0.791 1.126
H -2.147 -1.523 -1.419
H -0.644 -1.909 -0.550
H -0.894 -2.511 -2.203
H -0.271 1.441 -1.954
H -1.722 0.797 -1.166
H 1.962 0.578 -1.110
H 3.172 -0.323 0.511
H 0.732 0.995 4.567
H -1.641 0.971 1.074

Bond lengths, start to saddle to product (Å; atoms in order): N6-C7 1.36, 1.92, 3.53